Easiest reactions found, calculated (electronic energies, gas phase; products apart; from a machine-learned potential, ±0.7 kcal/mol)

O=C1[C@H]2O[C@H]2N1C#CCl
* O=C/C=N/C#CCl.[C-]#[O+], barrier 24.5 kcal/mol, reaction energy -24.9 kcal/mol
* O=C=CO/C=N\C#CCl, barrier 38.9 kcal/mol, reaction energy -4.2 kcal/mol
* O=C1C(Cl)=C=N[C@@H]2O[C@H]12, barrier 48.0 kcal/mol, reaction energy -11.9 kcal/mol